Calculated reaction energies (gas phase, electronic energies; reactants and products apart; closed-shell steps only; ±2 kJ/mol)

**C=CC(=O)C#N.FOC1CC=N1**

| product | reaction energy (kJ/mol) | kind |
|---|---|---|
| N#CC(=O)CCC1CC(OF)=N1 | -128 | addition |
| C=C[C@](O)(C#N)[C@H]1CC(OF)=N1 | -90 | addition |

* * *

**OC1CC(F)=CO1**

| product | reaction energy (kJ/mol) | kind |
|---|---|---|
| O=CC/C(F)=C\O | 12 |  |
| O=CCC(F)C=O | -24 |  |
| O=C[C@]1(F)C[C@H]1O | 54 | [1,3] shift of a group |
| C/C(F)=C\OC=O | -33 |  |
| Fc1ccoc1.O | 9 | loss of water |
| C=C(F)COC=O | -33 |  |

* * *

**NOCC=C=C(O)C/C=C/S**

| product | reaction energy (kJ/mol) | kind |
|---|---|---|
| NOCC=C=C(O)CCC=S | -4 | [1,3] hydrogen shift |

* * *

**CN1CC1=C=O.Cc1ncc(F)o1**

| product | reaction energy (kJ/mol) | kind |
|---|---|---|
| CN1C[C@]12C(=O)[C@]1(F)C=N[C@@]2(C)O1 | -153 | [4+2] cycloaddition |
| CN1C[C@]12C(=O)[C@@]1(F)C=N[C@]2(C)O1 | -152 | [4+2] cycloaddition |